[R]CC#N with silane (addition): computed barriers against R (gas phase, electronic energies; relative to separate molecules; closed-shell steps only; lowest routes found; from a machine-learned potential)

R = trifluoromethyl: N#CCC(F)(F)F.[SiH4] → N=C([SiH3])CC(F)(F)F

barrier, kcal/mol
N#CCBr.[SiH4] → N=C([SiH3])CBr: 63.4 ± 0.5
CN(C)CC#N.[SiH4] → CN(C)CC(=N)[SiH3]: 65.8 ± 0.7
N#CCC(F)(F)F.[SiH4] → N=C([SiH3])CC(F)(F)F: 66.3 ± 0.7
N#CC[SiH3].[SiH4] → N=C([SiH3])C[SiH3]: 66.9 ± 0.5
CCC#N.[SiH4] → CCC(=N)[SiH3]: 67.5 ± 0.5
C=C(C)CC#N.[SiH4] → C=C(C)CC(=N)[SiH3]: 67.8 ± 0.6
CC#N.[SiH4] → CC(=N)[SiH3]: 68.2 ± 0.4
N#CCCCO.[SiH4] → N=C([SiH3])CCCO: 69.0 ± 0.6